Calculated reaction energies (electronic energies, gas phase; relative to separate molecules; products apart, ions in contact; closed-shell steps only; from a machine-learned potential)

{"reactant": "CSC(=O)CC1CO1.Cl", "reactions_kcal_mol": [{"product": "CS[C@](O)(Cl)C[C@H]1CO1", "reaction_energy": 3.0, "error": 0.6, "type": "addition"}, {"product": "CS[C@](O)(Cl)C[C@@H]1CO1", "reaction_energy": 2.9, "error": 0.6, "type": "addition"}, {"product": "CS.O=C(Cl)CC1CO1", "reaction_energy": 7.9, "error": 0.6}, {"product": "CSC(=O)CC(O)CCl", "reaction_energy": -32.6, "error": 0.6}, {"product": "COC(Cl)CC(=O)SC", "reaction_energy": -24.2, "error": 0.6}, {"product": "CSC(=O)CCOCCl", "reaction_energy": -23.1, "error": 0.6}]}

* * *

{"reactant": "BC1=C(S)NC1.CC1(O)[SiH2]S1", "reactions_kcal_mol": [{"product": "C=C([BH2-][S+]1[SiH2]C1(C)O)C(=N)S", "reaction_energy": -30.0, "error": 0.8}]}

* * *

{"reactant": "O=C(Cl)/C(F)=C1/CC1F", "reactions_kcal_mol": [{"product": "C=C1C(F)=C(Cl)OC1F", "reaction_energy": -14.9, "error": 0.6, "type": "[1,5] shift of a group"}, {"product": "C=C(C(F)=C=O)C(F)Cl", "reaction_energy": -1.2, "error": 0.6}, {"product": "O/C(Cl)=C(/F)C1=C(F)C1", "reaction_energy": 34.3, "error": 0.6, "type": "[1,5] hydrogen shift"}, {"product": "F/C(Cl)=C1\\CC1F.[C-]#[O+]", "reaction_energy": 10.8, "error": 0.6, "type": "loss of carbon monoxide"}, {"product": "Cl.O=C=C(F)C1=C(F)C1", "reaction_energy": 54.9, "error": 0.6, "type": "loss of hydrogen chloride"}]}

* * *

{"reactant": "CN(C)/N=C/N", "reactions_kcal_mol": [{"product": "C[NH+](C)/N=[C-]/N", "reaction_energy": 38.7, "error": 0.4, "type": "[1,3] hydrogen shift"}, {"product": "CN(C)NC=N", "reaction_energy": 2.8, "error": 0.4, "type": "[1,3] hydrogen shift"}, {"product": "CN(C)/N=[C-]/[NH3+]", "reaction_energy": 51.1, "error": 0.4, "type": "[1,2] hydrogen shift"}, {"product": "CN(C)N=C=N.[H][H]", "reaction_energy": 38.6, "error": 0.4, "type": "loss of hydrogen"}]}

* * *

{"reactant": "CSC(=O)CCC(=O)O.c1cc[nH]c1", "reactions_kcal_mol": [{"product": "CSC(=O)CCC(=O)OC1CC=CN1", "reaction_energy": 5.0, "error": 1.0, "type": "addition"}, {"product": "CSC(=O)CCC(=O)OC1C=CNC1", "reaction_energy": 9.3, "error": 1.0, "type": "addition"}, {"product": "CS[C@](O)(CCC(=O)O)[C@@H]1C=CN=C1", "reaction_energy": 14.9, "error": 1.0, "type": "addition"}, {"product": "CSC(=O)C[C@H](C(=O)O)[C@@H]1C=CCN1", "reaction_energy": 4.2, "error": 1.0, "type": "addition"}, {"product": "CSC(=O)CCC(O)(O)n1cccc1", "reaction_energy": -1.1, "error": 1.0, "type": "addition"}]}

* * *

{"reactant": "CCO.CSC(=O)Cc1ccc(Cl)cc1", "reactions_kcal_mol": [{"product": "CCOC(=O)Cc1ccc(Cl)cc1.CS", "reaction_energy": -4.4, "error": 1.1}, {"product": "CCOC(=O)SC.Cc1ccc(Cl)cc1", "reaction_energy": -8.3, "error": 1.1}, {"product": "CSC(=O)CC1=C[C@H](CCO)[C@@H](Cl)C=C1", "reaction_energy": 12.0, "error": 1.1, "type": "addition"}]}

* * *

{"reactant": "CC1N=C(CO)CO1", "reactions_kcal_mol": [{"product": "C=CN=C(CO)CO", "reaction_energy": 19.8, "error": 0.6}, {"product": "C/C=N/C(C=O)CO", "reaction_energy": 10.4, "error": 0.6}, {"product": "C/C=N\\C1(CO)CO1", "reaction_energy": 29.4, "error": 0.6, "type": "[1,3] shift of a group"}, {"product": "C/C=N\\C(C=O)CO", "reaction_energy": 11.9, "error": 0.6}, {"product": "C/C=N/C(=C\\O)CO", "reaction_energy": 9.1, "error": 0.6}, {"product": "CC1N/C(=C/O)CO1", "reaction_energy": 10.6, "error": 0.6, "type": "[1,3] hydrogen shift"}, {"product": "CC1=[NH+][C-](CO)CO1", "reaction_energy": 43.7, "error": 0.6, "type": "[1,2] hydrogen shift"}, {"product": "C=C1COC(C)=N1.O", "reaction_energy": 1.2, "error": 0.6, "type": "loss of water"}]}

* * *

{"reactant": "CCO[C@H](O)C[C@H](C)C#N", "reactions_kcal_mol": [{"product": "CC(C#N)CC=O.CCO", "reaction_energy": 15.2, "error": 0.7, "type": "loss of ethanol"}, {"product": "CCO/C=C/C(C)C#N.O", "reaction_energy": 20.1, "error": 0.7, "type": "loss of water"}, {"product": "CCOC(O)CC(C)=C=N", "reaction_energy": 28.6, "error": 0.7}]}

* * *

{"reactant": "C=P.CSC(=O)CF", "reactions_kcal_mol": [{"product": "CPO/C(=C\\F)SC", "reaction_energy": -15.3, "error": 0.6, "type": "addition"}, {"product": "CSCPC(=O)CF", "reaction_energy": -17.5, "error": 0.6}, {"product": "CS/C(=C/F)OCP", "reaction_energy": 9.1, "error": 0.6, "type": "addition"}, {"product": "C=PSC.O=CCF", "reaction_energy": -3.4, "error": 0.6}, {"product": "C=POC(CF)SC", "reaction_energy": -17.3, "error": 0.6, "type": "addition"}, {"product": "CSC(=O)CCPF", "reaction_energy": -51.2, "error": 0.6}]}

* * *

{"reactant": "C=C(O)C(C)NC(C)=O", "reactions_kcal_mol": [{"product": "C[C@H]1N[C@](C)(O)CC1=O", "reaction_energy": 1.1, "error": 0.6}, {"product": "CC(=O)NC(C)C(C)=O", "reaction_energy": -8.8, "error": 0.6, "type": "[1,3] hydrogen shift"}, {"product": "C=C(O)NC(C)C(=C)O", "reaction_energy": 29.4, "error": 0.6, "type": "[1,3] hydrogen shift"}, {"product": "C[C@H]1N[C@H](C)C(=O)CO1", "reaction_energy": 14.3, "error": 0.6}, {"product": "C.C=C(O)C(C)N=C=O", "reaction_energy": 18.9, "error": 0.6, "type": "loss of methane"}, {"product": "CC1=N[C@H](C)[C@H](O)CO1", "reaction_energy": 11.3, "error": 0.6}]}

* * *

{"reactant": "CN/C(O)=C(/N)C(C)Cl", "reactions_kcal_mol": [{"product": "C/C=C(N)\\C(O)=[NH+]\\C.[Cl-]", "reaction_energy": -4.3, "error": 0.6, "type": "dissociation"}, {"product": "C/C=C(N)/C(O)=[NH+]/C.[Cl-]", "reaction_energy": -1.6, "error": 0.6, "type": "dissociation"}, {"product": "C[NH2+]/C([O-])=C(/N)C(C)Cl", "reaction_energy": 19.4, "error": 0.6, "type": "[1,3] hydrogen shift"}, {"product": "C/N=C(\\O)[C@H](N)[C@H](C)Cl", "reaction_energy": -5.9, "error": 0.6, "type": "[1,3] hydrogen shift"}, {"product": "C.C/N=C(O)\\C(N)=C\\Cl", "reaction_energy": 9.4, "error": 0.6, "type": "loss of methane"}]}

* * *

{"reactant": "C=C(SNC)C(C)Cl", "reactions_kcal_mol": [{"product": "C=N.CC(=S)C(C)Cl", "reaction_energy": 8.4, "error": 0.6}, {"product": "C=CC(=C)SNC.Cl", "reaction_energy": 17.6, "error": 0.6, "type": "loss of hydrogen chloride"}, {"product": "C/C=C(\\CCl)SNC", "reaction_energy": 1.1, "error": 0.6, "type": "[1,3] shift of a group"}, {"product": "CNS[C@]1(Cl)C[C@@H]1C", "reaction_energy": 7.1, "error": 0.6}, {"product": "CN=S=C(C)C(C)Cl", "reaction_energy": 16.9, "error": 0.6, "type": "[1,4] hydrogen shift"}]}